Calculated start, saddle point and product (electronic energies, gas phase; ±2 kJ/mol)

CNON(C)/C(Cl)=C\SC → C/N=C(Cl)/C=[S+]/C.CN[O-] (dissociation)

Start (Å)
C -2.48 -0.85 -0.56
N -1.99 0.45 -1.01
O -1.67 1.27 0.08
N -0.56 0.69 0.85
C -0.83 1.03 2.23
C 0.63 1.23 0.33
Cl 0.93 2.94 0.49
C 1.52 0.45 -0.30
S 1.28 -1.27 -0.49
C 2.78 -1.66 -1.41
H -2.67 -1.45 -1.44
H -1.78 -1.36 0.09
H -3.43 -0.69 -0.04
H -1.13 0.33 -1.54
H -1.73 0.50 2.54
H 0.02 0.70 2.83
H -0.98 2.10 2.37
H 2.43 0.87 -0.70
H 2.75 -2.73 -1.61
H 3.66 -1.43 -0.83
H 2.80 -1.13 -2.36

Saddle point (Å), 39 kJ/mol above the start
C -2.85 -1.07 0.14
N -2.01 -0.35 -0.79
O -1.50 0.77 -0.36
N -0.15 0.46 1.01
C -0.85 1.02 2.15
C 0.90 1.14 0.53
Cl 1.26 2.78 1.07
C 1.72 0.63 -0.43
S 1.45 -0.94 -1.10
C 2.95 -1.09 -2.09
H -3.32 -1.90 -0.39
H -2.27 -1.46 0.98
H -3.62 -0.40 0.50
H -1.35 -0.91 -1.32
H -1.66 0.36 2.42
H -0.16 1.10 2.99
H -1.25 2.02 1.94
H 2.54 1.22 -0.82
H 2.92 -2.06 -2.57
H 3.83 -1.03 -1.46
H 2.98 -0.32 -2.86

Product (Å), -3 kJ/mol from the start
C -2.95 -0.90 -0.68
N -2.28 0.13 0.08
O -2.96 1.08 0.60
N 0.38 0.64 1.35
C -0.13 1.35 2.50
C 1.50 0.92 0.80
Cl 2.59 2.19 1.38
C 1.99 0.22 -0.33
S 1.11 -1.10 -0.95
C 2.09 -1.47 -2.41
H -2.19 -1.54 -1.13
H -3.60 -1.49 -0.04
H -3.54 -0.44 -1.47
H -1.31 0.03 0.38
H -0.23 0.64 3.33
H 0.50 2.18 2.81
H -1.14 1.70 2.26
H 2.91 0.52 -0.81
H 1.70 -2.40 -2.82
H 3.14 -1.60 -2.16
H 1.98 -0.68 -3.16

Changing bonds at start, saddle and product (Å; atoms numbered as listed): O3–N4 1.46, 1.95, 3.45


[NH2+]=CCCO → C=C[NH3+].C=O (loss of formaldehyde)

Start (Å)
C -0.45 -0.29 -1.22
C -0.99 0.19 0.07
N 0.81 -0.42 -1.45
C -0.06 0.02 1.26
O 1.19 0.62 0.92
H -1.13 -0.52 -2.04
H -1.94 -0.32 0.25
H -1.23 1.25 -0.08
H 1.46 -0.16 -0.70
H 1.15 -0.73 -2.35
H 0.07 -1.04 1.49
H -0.50 0.50 2.13
H 1.74 0.70 1.70

Saddle point (Å), 179 kJ/mol above the start
C -0.41 -0.27 -0.98
C -1.23 0.58 -0.33
N 0.97 -0.03 -1.13
C 0.11 -0.33 1.68
O 1.20 0.18 1.33
H -0.75 -1.24 -1.30
H -2.27 0.34 -0.22
H -0.90 1.57 -0.04
H 1.19 0.93 -1.37
H 1.42 -0.66 -1.79
H -0.17 -1.33 1.36
H -0.48 0.19 2.42
H 1.45 -0.12 0.35

Product (Å), 90 kJ/mol from the start
C -0.67 0.04 -1.39
C -1.43 1.09 -1.65
N 0.69 0.21 -0.85
C 0.73 -1.11 2.78
O 0.88 -0.43 1.79
H -0.95 -0.99 -1.51
H -2.43 0.93 -2.03
H -1.10 2.11 -1.51
H 0.93 1.20 -0.80
H 1.38 -0.25 -1.44
H 0.34 -2.13 2.72
H 0.99 -0.71 3.77
H 0.77 -0.17 0.11

Bond lengths, start to saddle to product (Å; atoms in order): C2–C4 1.52, 2.58, 5.40; O5–H13 0.96, 1.06, 1.70; N3–H13 3.48, 1.56, 1.04